Calculated reactions (gas phase, electronic energies; relative to separate molecules; closed-shell steps only)

product, barrier (kcal/mol)

Start: CC[C@@](F)(P)[C@@H](O)CN
CCC(=P)C(O)CN.F	50 ± 1
CC/C(P)=C(/O)CN.F	65 ± 1
C/C=C(\F)C(O)CN.P	70 ± 2
CCC(F)(P)C=O.CN	98 ± 1
Start: C1=NCN=CC1.CC(C)CN=S
CC(C)CNSN1C=CC=NC1	17 ± 2
Start: C=C1N[C@@H](C)[C@@]1(F)C#CC
C=CNC(=C)C(F)=C=CC	47 ± 1
Start: CN1CC[SiH2]1.OC1CNBO1
CN1CC[SiH2]NBOC(O)C1	69 ± 1
Start: CC1=C([C]S)C1CF
C/C(C#CS)=C\CF	4 ± 1
C[C@@H]1C(=C=S)[C@@H]1CF	29 ± 1
Start: CC1N=C1CBr.FC(=S)/N=C\Cl
C[C@@H]1N2[C@H](Cl)N=C(F)S[C@@]12CBr	4 ± 1
C[C@@H]1N2[C@@H](Cl)N=C(F)S[C@]12CBr	8 ± 1
C[C@@]1([C@@H](Cl)/N=C(/F)S)N=C1CBr	31 ± 1
CC1=C(CBr)N1C(Cl)NC(F)=S	36 ± 1
C[C@@H]1N=C1[C@H](Br)[C@H](Cl)/N=C(/F)S	42 ± 1
C[C@@H]1N=C1[C@@H](Br)[C@H](Cl)/N=C(/F)S	43 ± 1
C[C@@H]1/C(=C\Br)N1S[C@H](F)/N=C\Cl	43 ± 1
F/C(S)=N/[C@@H](Cl)C[C@@H]1N=C1CBr	43 ± 1